Computed reactions, easiest found (gas phase, no zero-point energy; products apart; machine-learned potential, ±0.6 kcal/mol)

# CCC(C)O/C(F)=C\O

| product | barrier (kcal/mol) | reaction energy (kcal/mol) | kind |
|---|---|---|---|
| C/C=C\C.O=C(F)CO | 36 | -6 |  |